Computed reactions and their energies (gas phase, electronic energies; ±0.8 kcal/mol)

From c1ccc(On2cccc2)cc1

| product | reaction energy (kcal/mol) |
|---|---|
| C1=CC(Oc2ccccc2)N=C1 | -20.6 |